Substituent effects on [R]CCF, computed (electronic energies, gas phase; closed-shell steps only; lowest routes found; ±0.017 eV)

R = trifluoromethyl: FCCC(F)(F)F → CC(F)C(F)(F)F

R,barrier / eV,reaction energy / eV
dimethylphosphino,3.78,-0.04
chloromethyl,3.94,-0.11
trifluoromethyl,4.34,-0.02
cyano,4.34,0.08
difluoromethyl,4.06,-0.03
methoxy,3.45,-0.58
ethynyl,4.05,0.01
hydroxymethyl,3.89,-0.19
fluoro,3.96,-0.55
methoxymethyl,3.84,-0.10
vinyl,3.72,-0.13